Isomers by computed energy, kcal/mol (gas phase, electronic energies; best shapes found; ±0.5 kcal/mol)

| isomer | energy |
|---|---|
| C=N/N=C/C(C)O | 0.0 |
| C/N=N\[C@@H]1O[C@@H]1C | 25.6 |
| C/C=[O+]\[CH-]/N=N/C | 51.5 |